Calculated relative energies of isomers, kJ/mol (gas phase, electronic energies; best shapes found; from a machine-learned potential, ±2 kJ/mol)

isomer,energy
CN1C[C@@H]2CO[C@H]1S2,0
C=C(CO)S/C=N/C,52
C/N=C/SC1COC1,94
C/N=C/S[C-]1C[OH+]C1,425